Loss of methanol, calculated (gas phase, electronic energies; products apart; closed-shell steps only; from a machine-learned potential, ±3 kJ/mol)

barrier, reaction energy in kJ/mol
- COC(=O)/C=C/C(F)F → CO.O=C=C=CC(F)F: 345, 249
- COC(=O)/C=C/C(F)F → CO.O=C=CC=C(F)F: 406, 185
- COC(=O)/C=C/CCl → CO.O=C=C/C=C/Cl: 377, 169
- COC/C=C(/CSC)SS → C=C/C(=C\SC)SS.CO: 320, 49
- COC(=O)/C=C/CC#N → CO.N#CCC=C=C=O: 350, 242
- CO[C@]1(C)C[C@H](N)N=N1 → C=C1CC(N)N=N1.CO: 317, 83